Lowest calculated barriers found (electronic energies, gas phase; products apart; closed-shell steps only; from a machine-learned potential)

# NC(=O)[C@@H]1C=CCC[C@H]1O
→ N=C(O)[C@@H]1C=CCC[C@H]1O: barrier 203 ± 3 kJ/mol, ΔE 59 ± 3 kJ/mol
→ N/C(O)=C1\C=CCCC1O: barrier 233 ± 3 kJ/mol, ΔE 69 ± 3 kJ/mol
→ N[C@]1(O)O[C@@H]2CCC=C[C@H]21: barrier 256 ± 3 kJ/mol, ΔE 177 ± 3 kJ/mol
→ N=C=O.OC1C=CCCC1: barrier 270 ± 3 kJ/mol, ΔE 85 ± 3 kJ/mol
→ N=C=O.OC1CC=CCC1: barrier 372 ± 3 kJ/mol, ΔE 82 ± 3 kJ/mol
→ CC/C=C\C(C=O)C(N)=O: barrier 373 ± 3 kJ/mol, ΔE 65 ± 3 kJ/mol

# NCC1CC=CCC1
→ C=CC=C.C=CCN: barrier 283 ± 2 kJ/mol, ΔE 184 ± 2 kJ/mol
→ C=C1CC=CCC1.N: barrier 315 ± 2 kJ/mol, ΔE 53 ± 2 kJ/mol
→ C=CCCC/C=C\N: barrier 320 ± 2 kJ/mol, ΔE 77 ± 2 kJ/mol
→ C1=CCCCC1.C=N: barrier 439 ± 2 kJ/mol, ΔE 95 ± 2 kJ/mol

# N#CCC1C=CCCC1
→ C=C=NC1C=CCCC1: barrier 224 ± 3 kJ/mol, ΔE 129 ± 3 kJ/mol
→ C=CCC(C=C)CC#N: barrier 386 ± 9 kJ/mol, ΔE 99 ± 3 kJ/mol

# C=CC[C@@H]1CCC=C[C@H]1O
→ O[C@H]1[C@H]2CC=C[C@@H]1CCC2: barrier 179 ± 2 kJ/mol, ΔE -83 ± 2 kJ/mol
→ C[C@H]1C[C@@H]2CC[C@H]1C=C2O: barrier 228 ± 2 kJ/mol, ΔE -76 ± 2 kJ/mol
→ C1=C[C@H]2OCCC[C@@H]2CC1: barrier 290 ± 2 kJ/mol, ΔE -54 ± 2 kJ/mol
→ C=CC[C@@H]1CCC[C@H]2O[C@@H]12: barrier 317 ± 2 kJ/mol, ΔE 47 ± 2 kJ/mol
→ C=CCCC(C=O)CC=C: barrier 383 ± 2 kJ/mol, ΔE 60 ± 2 kJ/mol
→ C=CCCCC/C=C\C=O: barrier 385 ± 2 kJ/mol, ΔE 49 ± 2 kJ/mol

# CC1C=CCCC1
→ C.C1=CCCC=C1: barrier 343 ± 1 kJ/mol, ΔE 79 ± 1 kJ/mol
→ C1CC[C@H]2C[C@H]2C1: barrier 361 ± 1 kJ/mol, ΔE 45 ± 1 kJ/mol
→ C=CCC(C)C=C: barrier 374 ± 1 kJ/mol, ΔE 96 ± 1 kJ/mol
→ C=CCC/C=C/C: barrier 375 ± 1 kJ/mol, ΔE 91 ± 1 kJ/mol
→ C=CCC/C=C\C: barrier 402 ± 1 kJ/mol, ΔE 97 ± 1 kJ/mol

# ClC[C@@H]1CCC=C[C@H]1[C@@H]1CO1
→ O=CC[C@@H]1C=CCC[C@H]1CCl: barrier 255 ± 9 kJ/mol, ΔE -86 ± 3 kJ/mol
→ CC(=O)[C@@H]1C=CCC[C@H]1CCl: barrier 267 ± 9 kJ/mol, ΔE -119 ± 3 kJ/mol

# Fc1ccc(C2C=CCCC2)cc1
→ C=C.C=C/C=C/c1ccc(F)cc1: barrier 263 ± 4 kJ/mol, ΔE 171 ± 4 kJ/mol

# O=CC1C=CCCC1
→ C1=CCCC=C1.C=O: barrier 255 ± 1 kJ/mol, ΔE 122 ± 1 kJ/mol
→ C=CC/C=C\C=C/O: barrier 267 ± 1 kJ/mol, ΔE 108 ± 1 kJ/mol
→ C=C.C=C/C=C\C=O: barrier 281 ± 2 kJ/mol, ΔE 180 ± 1 kJ/mol
→ O/C=C1/C=CCCC1: barrier 290 ± 1 kJ/mol, ΔE 10 ± 1 kJ/mol

# FC(F)(F)c1ccc(C2CC=CCC2)cc1
→ C=CCC/C=C/c1ccc(C(F)(F)F)cc1: barrier 386 ± 10 kJ/mol, ΔE 84 ± 5 kJ/mol

# C#C[C@@H]1CCC=C[C@H]1c1cccs1
→ C=C1[C@@H]2CCC=C[C@]12c1cccs1: barrier 297 ± 9 kJ/mol, ΔE 7 ± 4 kJ/mol

# O[C@@H]1CCC=C[C@H]1C(F)(F)F
→ FC(F)(F)C1=CCCC=C1.O: barrier 277 ± 3 kJ/mol, ΔE 53 ± 3 kJ/mol
→ O=CCCC/C=C\C(F)(F)F: barrier 285 ± 3 kJ/mol, ΔE 67 ± 3 kJ/mol
→ F.OC1CCC=CC1=C(F)F: barrier 309 ± 3 kJ/mol, ΔE 116 ± 3 kJ/mol
→ FC(F)(F)C1C=CCC=C1.O: barrier 316 ± 3 kJ/mol, ΔE 51 ± 3 kJ/mol
→ FC(F)(F)[C@@H]1C[C@@H]2CC[C@H]1O2: barrier 325 ± 3 kJ/mol, ΔE -6 ± 3 kJ/mol
→ FC(F)(F)[C@@H]1[C@@H]2CCC[C@H]1O2: barrier 350 ± 3 kJ/mol, ΔE 78 ± 3 kJ/mol
→ FC(F)F.OC1C=CC=CC1: barrier 364 ± 3 kJ/mol, ΔE 111 ± 3 kJ/mol
→ O=CCC/C=C\CC(F)(F)F: barrier 384 ± 3 kJ/mol, ΔE 52 ± 3 kJ/mol
→ CC/C=C\C(C=O)C(F)(F)F: barrier 398 ± 3 kJ/mol, ΔE 67 ± 3 kJ/mol

# CS(=O)(=O)C1C=CCCC1
→ CS(=O)(O)=C1C=CCCC1: barrier 261 ± 3 kJ/mol, ΔE 188 ± 3 kJ/mol
→ C1=CCCC=C1.CS(=O)O: barrier 272 ± 3 kJ/mol, ΔE 122 ± 3 kJ/mol
→ CS1(=O)=CCCC/C=C\O1: barrier 416 ± 3 kJ/mol, ΔE 247 ± 3 kJ/mol
→ CS(=O)(=O)[C@@]12CCC[C@@H]1C2: barrier 426 ± 3 kJ/mol, ΔE 30 ± 3 kJ/mol